Calculated reaction energies (gas phase, no zero-point energy; products apart; from a machine-learned potential)

reactant: C=C=C(C)N(C)C(C)F
product: C/N=C(/C)F.CC#CC
reaction energy: +0.36 ± 0.03 eV

reactant: C=C=C(C)N(C)C(C)F
product: C=C=C(C)NC.C=CF
reaction energy: +1.18 ± 0.03 eV

* * *

reactant: C/C(=C/N)CC(Cl)=C=S
product: C=C(C=[NH2+])C/C(Cl)=C/[S-]
reaction energy: +0.82 ± 0.09 eV

reactant: C/C(=C/N)CC(Cl)=C=S
product: C[C@@]1(C=N)C[C@]1(Cl)C=S
reaction energy: +0.06 ± 0.03 eV

reactant: C/C(=C/N)CC(Cl)=C=S
product: C=C(C)C=N.S=C=CCl
reaction energy: +0.99 ± 0.03 eV